Lowest calculated barriers found (gas phase, no zero-point energy; reactants and products apart; ±1.5 kJ/mol)

product, reaction energy, barrier (kJ/mol)

# BO.C=CC
CCCBO	-139	51
CC(C)BO	-134	65
C=C(C)BO.[H][H]	-5	160
CC1[BH2-][OH+]C1	92	165
C=CCBO.[H][H]	7	186
BOC(C)C	-75	205
BOCCC	-60	234

# BO.C=C(C)F
CC(F)CBO	-145	58
CC(C)(F)BO	-139	87
C/C(F)=C/BO.[H][H]	-16	163
C=C(F)CBO.[H][H]	8	183
C=CC.OBF	-212	185
BOC(C)(C)F	-93	198